Lowest calculated barriers found (gas phase, no zero-point energy; reactants and products apart; closed-shell steps only)

C=CN(C)C=C.CN(OO)SS
  C=CN(C)CCSSN(C)OO   barrier 240 ± 4 kJ/mol; energy change -84 ± 4 kJ/mol  (addition)


CC(=C=N)C(C)CO
  CC1=C(N)OCC1C   barrier 195 ± 2 kJ/mol; energy change -87 ± 2 kJ/mol
  C/C=C(\C)C=N.C=O   barrier 212 ± 2 kJ/mol; energy change 38 ± 2 kJ/mol  (loss of formaldehyde)
  C[C@@H]1[C@H](O)[C@]1(C)C=N   barrier 229 ± 2 kJ/mol; energy change -11 ± 2 kJ/mol
  C[C@@H]1COC(=N)[C@H]1C   barrier 244 ± 2 kJ/mol; energy change -134 ± 2 kJ/mol
  C=CCO.CC#CN   barrier 277 ± 2 kJ/mol; energy change 159 ± 2 kJ/mol
  C[C@@H](CO)[C@]1(C)C=N1   barrier 282 ± 2 kJ/mol; energy change 70 ± 2 kJ/mol
  C[C@H](C#N)[C@@H](C)CO   barrier 282 ± 2 kJ/mol; energy change -108 ± 2 kJ/mol
  C=C(C)C(C)=C=N.O   barrier 300 ± 2 kJ/mol; energy change 26 ± 2 kJ/mol  (loss of water)
  C.C/C(C#N)=C\CO   barrier 342 ± 2 kJ/mol; energy change -21 ± 2 kJ/mol  (loss of methane)
  C=O.CCC(C)=C=N   barrier 388 ± 2 kJ/mol; energy change 84 ± 2 kJ/mol  (loss of formaldehyde)


O=S(OSSF)N1NO1
  O=S(#[N+]N[O-])OSSF   barrier 121 ± 9 kJ/mol; energy change -177 ± 3 kJ/mol  (ring opening)
  N#N.O=S(O)OSSF   barrier 248 ± 3 kJ/mol; energy change -557 ± 3 kJ/mol  (loss of nitrogen)


C=C(S)NO.FCC([SiH3])Cl
  C=C(S)N(O)[SiH2]C(Cl)CF.[H][H]   barrier 192 ± 3 kJ/mol; energy change -28 ± 3 kJ/mol